Computed reactions, easiest found (gas phase, electronic energies; products apart; from a machine-learned potential, ±0.4 kcal/mol)

reaction, reaction energy, barrier (kcal/mol)
CC=C=C(/C=C/C)OC>>C/C=C1\C(OC)=CC1C  -7.0  35.7
CC=C=C(/C=C/C)OC>>C/C=C/C#CCC.C=O  12.2  52.0
CC=C=C(/C=C/C)OC>>C=CC1=C(OC)C1CC  19.8  61.1
CC=C=C(/C=C/C)OC>>C=CC1C(CC)=C1OC  22.2  62.9
CC=C=C(/C=C/C)OC>>C=C/C=C(\C=C\C)OC  -15.5  68.9
[BH3-]/[NH+]=C/CC(C)(C)C>>BNCCC(C)(C)C  -27.1  28.5
[BH3-]/[NH+]=C/CC(C)(C)C>>C=C(C)C.[BH3-][NH2+]C=C  32.3  62.0